Computed reactions, easiest found (gas phase, no zero-point energy; products apart; from a machine-learned potential)

From C=CCC(=O)S
  C=CCC(O)=S   barrier 31 ± 1 kcal/mol; ΔE +2 ± 1 kcal/mol
  C=CC.O=C=S   barrier 36 ± 1 kcal/mol; ΔE -8 ± 1 kcal/mol
  O=C1CCCS1   barrier 56 ± 2 kcal/mol; ΔE -22 ± 1 kcal/mol
  SC1C=CCO1   barrier 74 ± 1 kcal/mol; ΔE +10 ± 1 kcal/mol

---

From CC(=O)CC(=O)S
  C=C(C)O.O=C=S   barrier 25 ± 1 kcal/mol; ΔE +2 ± 1 kcal/mol
  CC(=O)CC(O)=S   barrier 32 ± 1 kcal/mol; ΔE +2 ± 1 kcal/mol
  C/C(O)=C\C(=O)S   barrier 59 ± 1 kcal/mol; ΔE +5 ± 1 kcal/mol
  C=C1CC(O)(S)O1   barrier 65 ± 1 kcal/mol; ΔE +32 ± 1 kcal/mol

---

From O=C(S)CC(F)(F)F
  OC(=S)CC(F)(F)F   barrier 32 ± 1 kcal/mol; ΔE +2 ± 1 kcal/mol
  O/C(S)=C/C(F)(F)F   barrier 65 ± 1 kcal/mol; ΔE +18 ± 1 kcal/mol
  O/C(S)=C\C(F)(F)F   barrier 68 ± 1 kcal/mol; ΔE +15 ± 1 kcal/mol
  F.O=C(S)C=C(F)F   barrier 72 ± 1 kcal/mol; ΔE +28 ± 1 kcal/mol
  CC(F)(F)F.O=C=S   barrier 72 ± 1 kcal/mol; ΔE -14 ± 1 kcal/mol
  C=C(F)F.O=C(F)S   barrier 76 ± 1 kcal/mol; ΔE +30 ± 1 kcal/mol

---

From COCC(=O)S
  COCC(O)=S   barrier 32 ± 1 kcal/mol; ΔE +3 ± 1 kcal/mol
  CO.S=C1CO1   barrier 47 ± 1 kcal/mol; ΔE +43 ± 1 kcal/mol
  COC=C=O.S   barrier 65 ± 1 kcal/mol; ΔE +41 ± 1 kcal/mol
  CSC(=O)CO   barrier 66 ± 1 kcal/mol; ΔE -13 ± 1 kcal/mol
  C=C(O)S.C=O   barrier 67 ± 1 kcal/mol; ΔE +26 ± 1 kcal/mol
  CO/C=C(/O)S   barrier 71 ± 1 kcal/mol; ΔE +19 ± 1 kcal/mol
  COC.O=C=S   barrier 76 ± 1 kcal/mol; ΔE -6 ± 1 kcal/mol
  O=C1COC1.S   barrier 81 ± 1 kcal/mol; ΔE +28 ± 1 kcal/mol
  COC(=O)CS   barrier 83 ± 1 kcal/mol; ΔE -15 ± 1 kcal/mol
  OC1(S)COC1   barrier 96 ± 1 kcal/mol; ΔE +19 ± 1 kcal/mol

---

From O=C(S)CCc1ccccc1
  OC(=S)CCc1ccccc1   barrier 32 ± 1 kcal/mol; ΔE +2 ± 1 kcal/mol
  O/C(S)=C/Cc1ccccc1   barrier 72 ± 1 kcal/mol; ΔE +19 ± 1 kcal/mol
  CCc1ccccc1.O=C=S   barrier 72 ± 1 kcal/mol; ΔE -6 ± 1 kcal/mol
  SC1=CCC2=CC=CCC2O1   barrier 103 ± 1 kcal/mol; ΔE +39 ± 1 kcal/mol

---

From O=C(S)Cc1ccccc1
  OC(=S)Cc1ccccc1   barrier 32 ± 1 kcal/mol; ΔE +2 ± 1 kcal/mol
  O=C1CC2=CCC=CC2S1   barrier 61 ± 1 kcal/mol; ΔE +15 ± 1 kcal/mol
  Cc1ccccc1.O=C=S   barrier 70 ± 1 kcal/mol; ΔE -7 ± 1 kcal/mol
  O/C(S)=C\c1ccccc1   barrier 71 ± 1 kcal/mol; ΔE +14 ± 1 kcal/mol
  O=C1CC2=CC=CCC2S1   barrier 71 ± 1 kcal/mol; ΔE +14 ± 1 kcal/mol
  O=CC(S)c1ccccc1   barrier 73 ± 1 kcal/mol; ΔE +12 ± 1 kcal/mol